Addition, calculated (gas phase, electronic energies; relative to separate molecules; closed-shell steps only; from a machine-learned potential)

(reaction energy, barrier; kcal/mol)
COCCN=S.NC=C=CN → COCCN(S)/C(C=N)=C/N: -49.5 ± 0.8, -1.5 ± 0.8
B/C=C/C(C)S.FC#CCl → CC(S)/C=C/B/C(Cl)=C/F: -79.5 ± 0.7, -0.3 ± 0.7
O=c1occoc1=O.OC#CCF → O=C=C(CF)C1(O)OC=COC1=O: -41.2 ± 0.9, 7.3 ± 1.0
C=CC/C=C\Br.NC=C=C(N)F → C=CCC(CBr)/C(=C/N)C(=N)F: -61.0 ± 0.8, 21.5 ± 0.9
C=CC(=N)N.OCSC[SiH3] → C/C=C(/N)N[SiH2]CSCO: -36.7 ± 0.7, 23.6 ± 0.7
C=C1NCC1=N.FC1=C(S)CC1 → [NH-]C1=C(CC2(F)CCC2=[SH+])NC1: 15.2 ± 2.2, 23.9 ± 2.2
C=C(O)P(C)Cl.CC(O)/C=C/S → C[C@H](O)[C@@H](C=S)C[C@@H](O)P(C)Cl: -20.8 ± 0.8, 26.9 ± 0.8
CC1CN=C1S.OC1=NCC1=S → C[C@H]1CN=C1S[C@@]1(S)CN=C1O: -22.1 ± 0.8, 27.7 ± 0.9
C/C(F)=C(/F)Br.CN/C=C(\C)S → C/N=C/[C@](C)(S)[C@](C)(F)[C@@H](F)Br: -31.8 ± 0.8, 30.8 ± 0.8
C=CCC1NS1.N=CC1CC1=N → N=C1C[C@H]1[C@H](N)C/C=C/[C@@H]1NS1: -19.9 ± 0.8, 31.7 ± 0.8
O=c1occoc1=O.OC#CCF → O=C1OC=COC1(O)C(O)=C=CF: -18.6 ± 0.9, 33.2 ± 0.9
C/C=C/C(F)=S.C=CC(=C)SN → C=C[C@H](C(F)=S)[C@H](C)C(=C)SN: -16.5 ± 0.8, 34.4 ± 0.8
BrC1CC=CC1.C=C/N=C/O → C[C@H](/N=C/O)[C@@H]1C=C[C@@H](Br)C1: -25.8 ± 0.8, 35.9 ± 0.8
C=C1NC1OC.OCC1CC=N1 → CO[C@H]1N=C1CN1CC[C@H]1CO: -24.1 ± 0.8, 36.2 ± 0.8
C/C=N/CON.O=c1o[nH]cc1O → C[C@H](/N=C\ON)[C@@]1(O)CNOC1=O: -21.7 ± 0.9, 36.7 ± 0.9
BrC1CC=CC1.C=C/N=C/O → C=C=N[C@H](O)[C@@H]1CC[C@H](Br)C1: -8.6 ± 0.8, 41.6 ± 0.8
CC(=N)CCl.NSN1C=CC1 → C[C@H](CCl)N[C@@H]1C=CN1SN: -18.2 ± 0.8, 42.1 ± 0.8
CC1NSC1=O.O=C=NC1=CC1 → C[C@H]1NS[C@@H]1OC1(N=C=O)C=C1: 0.8 ± 0.8, 42.6 ± 0.8
CC(=S)C(=O)S.Nn1oooc(=O)o1 → CC(SNn1oooc(=O)o1)C(=O)S: -8.1 ± 1.0, 47.4 ± 1.0
NC1(F)BO1.O/N=C(\F)Cl → ON[C@](F)(Cl)N[C@]1(F)BO1: -17.1 ± 0.7, 48.1 ± 0.7
CCC1(N)N=N1.NC/C(O)=C\Cl → CCC1(NC(O)(CN)CCl)N=N1: -20.9 ± 0.8, 50.6 ± 0.9
CC(=O)P(O)O.COCC#N → COCC(=N)OP(O)C(C)=O: -8.1 ± 0.8, 52.5 ± 0.8
N#Cc1ccco1.O=NSCO → N#C[C@H]1OC=C[C@@H]1OCSN=O: 5.7 ± 0.8, 57.4 ± 0.8
CPC1=CCO1.C[C@H]1N[C@@]1(O)Br → CP[C@@H]1OC[C@H]1N1[C@H](C)[C@]1(O)Br: -21.9 ± 0.8, 59.6 ± 0.9
ClC1=CNOC1.O=C1NCCN1 → O=C1NCCN1C1(Cl)CNOC1: -27.2 ± 0.9, 68.3 ± 0.8